Calculated reactions, lowest barriers found (gas phase, no zero-point energy; products apart; closed-shell steps only; ±0.5 kcal/mol)

NCC1COCN1
1. [CH]NC(CN)CO; barrier 58.6 kcal/mol; energy change 41.2 kcal/mol
2. C=NC(CN)CO; barrier 65.5 kcal/mol; energy change 6.7 kcal/mol
3. [NH3+]C[C-]1COCN1; barrier 74.5 kcal/mol; energy change 65.1 kcal/mol
4. NCC1[CH-]OC[NH2+]1; barrier 84.7 kcal/mol; energy change 67.1 kcal/mol
5. C=C(CN)NCO; barrier 86.3 kcal/mol; energy change 2.0 kcal/mol
6. C1=NCOC1.CN; barrier 97.1 kcal/mol; energy change 18.2 kcal/mol
7. COC/N=C/CN; barrier 104.9 kcal/mol; energy change 13.7 kcal/mol
8. C1COCN1.C=N; barrier 108.8 kcal/mol; energy change 25.0 kcal/mol

---

C[C@H](O)OC(=O)[C@@H](C=O)SN
1. CC=O.NSC(C=O)C(=O)O; barrier 20.7 kcal/mol; energy change 11.7 kcal/mol
2. CC(O)O.O=CC1SNC1=O; barrier 56.1 kcal/mol; energy change 24.7 kcal/mol
3. CC(O)OC(=O)/C(=C\O)SN; barrier 56.8 kcal/mol; energy change -8.8 kcal/mol